Ring closure (ring of 6): 5 computed examples (gas phase, electronic energies; closed-shell steps only; ±0.6 kcal/mol)

(barrier, reaction energy; kcal/mol)
C=CC(=C=C=O)C(=C=O)CC>>C=Cc1c#coc(=O)c1CC  35.6  33.2
C=N/C=C(C)\C(C)=C(\C)O>>CC1=C(C)C(C)(O)CN=C1  24.5  -21.8
C=C/C=C\C(Cl)=C=S>>S=C1CC=CC=C1Cl  12.7  -31.9
C#C/C(O)=C(/C)C(=C)OC>>COC1=C(C)C(O)=C=CC1  30.4  4.6
C=C([O-])c1ccncc1>>[O-]C1=C2C=CN(C=C2)C1  98.1  78.1